Computed reactions, easiest found (gas phase, electronic energies; reactants and products apart; closed-shell steps only; from a machine-learned potential)

reactant: BC=C=O.O=CSN=C=S
product: O=C=CBN(C=S)SC=O
barrier: 12 ± 1 kcal/mol
reaction energy: -42 ± 1 kcal/mol

reactant: BC=C=O.O=CSN=C=S
product: O=C=CBOCSN=C=S
barrier: 15 ± 1 kcal/mol
reaction energy: -46 ± 1 kcal/mol

reactant: BC=C=O.O=CSN=C=S
product: O=CS/N=C1/S[BH2-]C1C#[O+]
barrier: 15 ± 1 kcal/mol
reaction energy: -4 ± 1 kcal/mol

reactant: BC=C=O.O=CSN=C=S
product: C=O.O=C=CBSN=C=S
barrier: 18 ± 1 kcal/mol
reaction energy: -18 ± 1 kcal/mol

reactant: BC=C=O.O=CSN=C=S
product: BC#COC(O)SN=C=S
barrier: 46 ± 1 kcal/mol
reaction energy: 35 ± 1 kcal/mol

* * *

reactant: N#CC1(S)CO1.OC1=CON1
product: N=C([C@H]1ON=C1O)[C@]1(S)CO1
barrier: 18 ± 1 kcal/mol
reaction energy: -34 ± 1 kcal/mol

reactant: N#CC1(S)CO1.OC1=CON1
product: N=C(OC1=CON1)C1(S)CO1
barrier: 47 ± 1 kcal/mol
reaction energy: -13 ± 1 kcal/mol

* * *

reactant: N=C1NOS1.OB1OCC1=S
product: N=C(NB(O)OCC#[S+])S[O-]
barrier: 13 ± 1 kcal/mol
reaction energy: -60 ± 2 kcal/mol

reactant: N=C1NOS1.OB1OCC1=S
product: O[B-]1=C([SH+]NC2=NOS2)CO1
barrier: 22 ± 1 kcal/mol
reaction energy: 20 ± 1 kcal/mol

reactant: N=C1NOS1.OB1OCC1=S
product: N=C1NC(=S)COB(O)OS1
barrier: 31 ± 2 kcal/mol
reaction energy: -114 ± 1 kcal/mol

reactant: N=C1NOS1.OB1OCC1=S
product: N=C1SON1B(O)OCC=S
barrier: 33 ± 1 kcal/mol
reaction energy: -44 ± 1 kcal/mol

reactant: N=C1NOS1.OB1OCC1=S
product: N=C(NOS)OB1OCC1=S
barrier: 34 ± 1 kcal/mol
reaction energy: -17 ± 1 kcal/mol

* * *

reactant: [NH2+]=CO[O-]
product: N=COO
barrier: 1 ± 1 kcal/mol
reaction energy: -15 ± 1 kcal/mol

* * *

reactant: CC(NO)C(N)=S
product: CC(NO)C(=N)S
barrier: 41 ± 1 kcal/mol
reaction energy: 12 ± 1 kcal/mol

reactant: CC(NO)C(N)=S
product: C/C=C(\N)S.N=O
barrier: 49 ± 1 kcal/mol
reaction energy: 47 ± 2 kcal/mol

reactant: CC(NO)C(N)=S
product: C[C@H]1NO[C@@]1(N)S
barrier: 49 ± 1 kcal/mol
reaction energy: 21 ± 1 kcal/mol

reactant: CC(NO)C(N)=S
product: C/C=C(/N)S.N=O
barrier: 49 ± 1 kcal/mol
reaction energy: 47 ± 1 kcal/mol

reactant: CC(NO)C(N)=S
product: CC(=N)C(N)=S.O
barrier: 56 ± 1 kcal/mol
reaction energy: -30 ± 1 kcal/mol

reactant: CC(NO)C(N)=S
product: C/C(NO)=C(/N)S
barrier: 62 ± 1 kcal/mol
reaction energy: 17 ± 1 kcal/mol

reactant: CC(NO)C(N)=S
product: CC(=[NH2+])C(=N)[S-].O
barrier: 65 ± 1 kcal/mol
reaction energy: -12 ± 1 kcal/mol

reactant: CC(NO)C(N)=S
product: C/C=N\O.NC=S
barrier: 99 ± 1 kcal/mol
reaction energy: 15 ± 1 kcal/mol

* * *

reactant: C[C@H]1C(O)=NS[C@H]1C
product: C[C@H]1C(=O)NS[C@H]1C
barrier: 42 ± 1 kcal/mol
reaction energy: -5 ± 1 kcal/mol

reactant: C[C@H]1C(O)=NS[C@H]1C
product: CC1=C(O)[N-][SH+]C1C
barrier: 54 ± 1 kcal/mol
reaction energy: 43 ± 1 kcal/mol

reactant: C[C@H]1C(O)=NS[C@H]1C
product: C=CC(C)/C(O)=N\S
barrier: 69 ± 1 kcal/mol
reaction energy: 23 ± 1 kcal/mol

reactant: C[C@H]1C(O)=NS[C@H]1C
product: CC/C(C)=C(/O)N=S
barrier: 83 ± 1 kcal/mol
reaction energy: 31 ± 2 kcal/mol

reactant: C[C@H]1C(O)=NS[C@H]1C
product: CC1CCSN=C1O
barrier: 94 ± 1 kcal/mol
reaction energy: 0 ± 1 kcal/mol

reactant: C[C@H]1C(O)=NS[C@H]1C
product: C[C@@H]1SN[C@]2(O)C[C@H]12
barrier: 102 ± 1 kcal/mol
reaction energy: 30 ± 1 kcal/mol